Calculated reactions, lowest barriers found (gas phase, electronic energies; reactants and products apart; ±0.8 kcal/mol)

reaction, barrier, reaction energy (kcal/mol)
CC(=O)O.CC(=O)OCC(=O)F>>CC(=O)OCC(O)(F)OC(C)=O  12.8  -3.6
CC(=O)O.CC(=O)OCC(=O)F>>CC(=O)OC(C)(O)OCC(=O)F  16.3  +3.6
CC(=O)O.CC(=O)OCC(=O)F>>CC(=O)COC(C)=O.O=C(O)F  94.6  +7.4